Computed reactions and their energies (electronic energies, gas phase; reactants and products apart; closed-shell steps only)

reactant: C(=[CH2:1])[OH:2].CC(C)(C)CC=N
product: C([CH3:1])=[O:2].CC(C)(C)CC=N
bonds: broken O2–H3; formed C1–H3
reaction energy: -0.40 ± 0.03 eV

reactant: C(=[CH2:3])[OH:4].CC(C)(C)C[CH:1]=[NH:2]
product: CC(C)(C)C[CH2:1][NH:2][CH2:3]C=[O:4]
bonds: broken O4–H5; formed C1–H5, N2–C3
reaction energy: -0.81 ± 0.03 eV

reactant: CC(C)(C)[CH2:1]C=[NH:2].O[CH:4]=[CH2:3]
product: CC(C)(C)/[CH:1]=C/[NH:2][CH:4](O)[CH3:3]
bonds: broken C1–H5; formed N2–C4, H5–C3
reaction energy: -0.89 ± 0.03 eV

reactant: CC(C)(C)[CH2:1]C=[NH:2].O[CH:4]=[CH2:3]
product: CC(C)(C)/[CH:1]=C/[NH:2][CH2:3][CH2:4]O
bonds: broken C1–H5; formed N2–C3, H5–C4
reaction energy: -0.60 ± 0.03 eV

reactant: CC(C)(C)C[CH:1]=N.O[CH:3]=[CH2:2]
product: CC(C)(C)C[C:1](=N)[CH:3](O)[CH3:2]
bonds: broken C1–H4; formed C1–C3, H4–C2
reaction energy: -1.16 ± 0.03 eV

---

reactant: NCC(=[NH:1])[SH:2]
product: NCC([NH2:1])=[S:2]
bonds: broken S2–H3; formed N1–H3
reaction energy: -0.54 ± 0.02 eV

reactant: S[C:1](C[NH2:3])=[NH:2]
product: S[C:1]1([NH2:2])C[NH:3]1
bonds: broken N3–H4; formed C1–N3, N2–H4
reaction energy: +0.83 ± 0.02 eV

---

reactant: C/N=[C:1]1/CN2[NH:2][N:3]21.S[C@@H]1OC[C@@H]1[OH:4]
product: C/N=[C:1](/CN1[NH2+:2][N-:3]1)[O:4][C@H]1CO[C@H]1S
bonds: broken C1–N3, O4–H5; formed C1–O4, N2–H5
reaction energy: +0.71 ± 0.04 eV

---

reactant: C[N:1]1C[CH:2]1[SH:3]
product: C[NH:1]C[CH:2]=[S:3]
bonds: broken N1–C2, S3–H4; formed N1–H4
reaction energy: -0.46 ± 0.02 eV

reactant: S[CH:3]1C[N:2]1[CH3:1]
product: S[CH2:3]C[N:2]=[CH2:1]
bonds: broken C1–H4, N2–C3; formed C3–H4
reaction energy: -0.70 ± 0.02 eV

reactant: C[N:1]1[CH2:2][CH:3]1S
product: C/[N:1]=[C:3](\S)[CH3:2]
bonds: broken N1–C2, C3–H4; formed C2–H4
reaction energy: -1.13 ± 0.02 eV

reactant: CN1[CH2:1][CH:2]1[SH:3]
product: CN([CH3:1])[CH:2]=[S:3]
bonds: broken C1–C2, S3–H4; formed C1–H4
reaction energy: -1.19 ± 0.02 eV

reactant: SC1[N:2]([CH3:1])[CH2:3]1
product: SC([N:2]=[CH2:1])[CH3:3]
bonds: broken C1–H4, N2–C3; formed C3–H4
reaction energy: -0.76 ± 0.02 eV

---

reactant: C[Si](C)(C)[C:1](C)=[NH:2].N[NH2:3]
product: C[Si](C)(C)[C:1](C)([NH2:2])[NH:3]N
bonds: broken N3–H4; formed C1–N3, N2–H4
reaction energy: -0.72 ± 0.03 eV

reactant: C[C:1](=N)[Si:2](C)(C)C.N[NH2:3]
product: C[CH:1]=N.C[Si:2](C)(C)[NH:3]N
bonds: broken C1–Si2, N3–H4; formed C1–H4, Si2–N3
reaction energy: -0.63 ± 0.03 eV

---

reactant: CC(C(CCCl)=[NH:1])=[CH2:2]
product: CC1=C(CCCl)[NH:1][CH2:2]1
bonds: formed N1–C2
reaction energy: +0.85 ± 0.02 eV

reactant: C=C(C)C(=N)[CH2:1][CH2:2][Cl:3]
product: C=C(C)C(=N)[CH:1]=[CH2:2].[ClH:3]
bonds: broken C1–H4, C2–Cl3; formed Cl3–H4
reaction energy: +0.83 ± 0.02 eV

reactant: C[C:1](C(=N)C[CH2:3]Cl)=[CH2:2]
product: C[C:1]1([CH3:2])C(=N)C[CH:3]1Cl
bonds: broken C3–H4; formed C1–C3, C2–H4
reaction energy: +0.15 ± 0.02 eV

reactant: C=C(C)[C:1](C[CH2:3]Cl)=[NH:2]
product: C=C(C)[C@@:1]1([NH2:2])C[C@H:3]1Cl
bonds: broken C3–H4; formed C1–C3, N2–H4
reaction energy: +0.74 ± 0.02 eV

reactant: N=C(C[CH2:3][Cl:4])C([CH3:1])=[CH2:2]
product: N=C1C[CH2:3][CH2:2]C1=[CH2:1].[ClH:4]
bonds: broken C1–H5, C3–Cl4; formed C2–C3, Cl4–H5
reaction energy: +0.17 ± 0.02 eV

reactant: C=C(C)[C:1]([CH2:2]CCl)=[NH:3]
product: C=C(C)[C:1]#[N:3].ClC[CH3:2]
bonds: broken C1–C2, N3–H4; formed C2–H4
reaction energy: +0.33 ± 0.02 eV